Calculated reaction path (electronic energies, gas phase; from a machine-learned potential, ±2 kcal/mol)

Br/C=C1/NN2SC12 → [NH-]/C(=C/Br)C1N=[S+]1 (ring opening)

10
reactant, positions in Å
Br -2.1 2.0 0.5
C -0.3 1.5 0.7
C 0.0 0.3 0.2
N 1.3 -0.4 0.1
N 0.7 -1.4 -0.8
S -0.4 -2.4 0.2
C -0.6 -0.8 -0.6
H 0.3 2.2 1.1
H 2.0 0.1 -0.4
H -1.4 -0.7 -1.3

10
transition state, 17 kcal/mol above the reactant
Br -2.1 2.0 0.2
C -0.3 1.5 0.5
C 0.1 0.2 0.2
N 1.4 -0.4 0.4
N 0.5 -1.6 -1.1
S -0.3 -2.5 -0.0
C -0.6 -0.8 -0.5
H 0.4 2.2 0.8
H 2.1 0.4 0.3
H -1.5 -0.6 -1.1

10
product, 6 kcal/mol relative to the reactant
Br -2.0 1.9 0.0
C -0.3 1.4 0.4
C 0.3 0.2 0.1
N 1.5 -0.2 0.5
N 0.2 -1.8 -1.5
S -0.4 -2.6 -0.1
C -0.5 -0.9 -0.6
H 0.3 2.2 0.9
H 2.0 0.6 0.9
H -1.5 -0.6 -1.0

Changing bonds at start, saddle and product (Å; atoms numbered as listed): N4–N5 1.51, 2.15, 2.82